Easiest reactions found, calculated (gas phase, electronic energies; products apart; closed-shell steps only; ±0.5 kcal/mol)

**COC(=S)CSC**
  C=C(S)OC.C=S   activation energy 50.5 kcal/mol, ΔE = +42.8 kcal/mol
  CSCC(=O)SC   activation energy 51.3 kcal/mol, ΔE = -13.4 kcal/mol  ([1,3] shift of a group)
  CO/C(S)=C\SC   activation energy 61.3 kcal/mol, ΔE = +17.4 kcal/mol  ([1,3] hydrogen shift)
  CO/C(S)=C/SC   activation energy 66.0 kcal/mol, ΔE = +14.6 kcal/mol  ([1,3] hydrogen shift)
  CO.CSC=C=S   activation energy 77.1 kcal/mol, ΔE = +36.1 kcal/mol  (loss of methanol)
  C=O.CSCC=S   activation energy 83.8 kcal/mol, ΔE = +27.3 kcal/mol  (loss of formaldehyde)
  COC1(S)CSC1   activation energy 86.0 kcal/mol, ΔE = +13.7 kcal/mol
  C=O.CSC[C]S   activation energy 88.4 kcal/mol, ΔE = +72.8 kcal/mol  (loss of formaldehyde)

**CC(=O)CC(=S)OCCN**
  C/C(O)=C\C(=S)OCCN   activation energy 59.1 kcal/mol, ΔE = +6.4 kcal/mol  ([1,3] hydrogen shift)
  C=C(S)OCCN.C=C=O   activation energy 65.1 kcal/mol, ΔE = +43.9 kcal/mol  (loss of ketene)
  C=COC(=S)CC(C)=O.N   activation energy 70.3 kcal/mol, ΔE = +17.4 kcal/mol  (loss of ammonia)
  C=C(O)CC(=S)OCCN   activation energy 71.0 kcal/mol, ΔE = +11.7 kcal/mol  ([1,3] hydrogen shift)
  CC(=O)C=C=S.NCCO   activation energy 76.2 kcal/mol, ΔE = +28.0 kcal/mol
  CC(=O)CC=S.NCC=O   activation energy 76.6 kcal/mol, ΔE = +23.4 kcal/mol
  C=N.COC(=S)CC(C)=O   activation energy 111.6 kcal/mol, ΔE = +24.7 kcal/mol